Calculated reactions, lowest barriers found (gas phase, electronic energies; reactants and products apart; closed-shell steps only; from a machine-learned potential)

Reactions of CCC(N)(CF)N(C)C

| product | barrier (kcal/mol) | reaction energy (kcal/mol) |
|---|---|---|
| CCC(=N)CF.CNC | 50 ± 1 | 15 ± 1 |
| CC/C(=C/F)N(C)C.N | 72 ± 1 | 16 ± 1 |
| CCC(=N)N(C)C.CF | 74 ± 1 | 8 ± 1 |
| CC/C(CF)=N/C.CN | 90 ± 1 | 15 ± 1 |

* * *

Reactions of C=[N+](C)[O-].CC(=O)c1ccco1

| product | barrier (kcal/mol) | reaction energy (kcal/mol) |
|---|---|---|
| CC(=O)CN(C)Oc1ccco1 | 53 ± 2 | -9 ± 1 |
| CC(=O)C(=O)C1C=CON(C)C1 | 65 ± 1 | -13 ± 1 |

* * *

Reactions of C[C@H]1CN1[C@@H](C)C(=O)[SiH3]

| product | barrier (kcal/mol) | reaction energy (kcal/mol) |
|---|---|---|
| C/C=N\C(C)C[SiH3].[C-]#[O+] | 54 ± 1 | -15 ± 1 |
| C/C=C(/O)[SiH3].CC1=NC1 | 64 ± 1 | 31 ± 1 |
| CCC/N=C(\C)C(=O)[SiH3] | 67 ± 2 | -18 ± 1 |
| C/C=C(\O)[SiH3].CC1C=N1 | 68 ± 1 | 34 ± 1 |
| C/C(=C(\O)[SiH3])N1CC1C | 70 ± 1 | 5 ± 1 |

* * *

Reactions of CC(=O)C1CC1.Nc1ccccc1

| product | barrier (kcal/mol) | reaction energy (kcal/mol) |
|---|---|---|
| C[C]O.c1ccc(NC2CC2)cc1 | 109 ± 1 | 65 ± 1 |